[1,5] shift of a group, calculated barrier and reaction energy (gas phase, no zero-point energy; closed-shell steps only)

barrier, reaction energy in kcal/mol
- N=CC1=C(C=N)OC1 → N=CC(=O)C1=CNC1: 35 ± 1, -7 ± 1
- CCOC#CC(F)=C=C(C)Cl → CC#CC(F)=C=C(Cl)OCC: 39 ± 1, -6 ± 1
- CSSC#C/C(Br)=C(/C)Cl → CSC(C)(Cl)C(Br)=C=C=S: 51 ± 1, 3 ± 1
- CC(=S)/N=C1/CCN1O → C/C(=N/C1=NCC1)SO: 51 ± 1, -17 ± 1
- CC=C=C=C(C)OC=O → CC(=O)C#CC(C)C=O: 55 ± 1, -10 ± 1
- CC1C(F)=C(F)C(O)=C1P → CC1(P)C=C(F)C(F)=C1O: 57 ± 1, 4 ± 1
- C=C(C#CSNC)NPC → CNCC(=C=C=S)NPC: 58 ± 1, -17 ± 1
- O=C=C=CSCO → OCOC#CC=S: 61 ± 1, 23 ± 1
- C/C(C#N)=C/C(S)C=O → CC(=C=NC=O)/C=C/S: 63 ± 1, 24 ± 1
- C=C(F)C#C[C@@H]1C[C@@H]1N → NC1C=C=C=C(F)CC1: 67 ± 2, 6 ± 1
- C=C(CC)/N=C(\C)SC → CCC(CC)=NC(C)=S: 80 ± 2, -7 ± 1
- C=C1CC(N)C=N1 → NCC1=NC=CC1: 84 ± 1, -2 ± 1